Calculated start, saddle point and product (electronic energies, gas phase; from a machine-learned potential, ±0.02 eV)

CONC(C)/C(S)=C/N → CC(=N)/C(S)=C/N.CO (loss of methanol)

Start (Å)
C -0.322 -2.039 -1.909
O -0.893 -1.096 -1.028
N -0.327 -1.334 0.276
C -0.506 -0.119 1.076
C -1.926 0.441 1.010
C 0.538 0.922 0.751
S 0.602 2.347 1.806
C 1.392 0.830 -0.280
N 2.427 1.701 -0.555
H -0.742 -1.831 -2.890
H 0.766 -1.946 -1.936
H -0.576 -3.060 -1.614
H -0.955 -2.028 0.680
H -0.319 -0.465 2.099
H -2.031 1.279 1.695
H -2.152 0.777 0.002
H -2.648 -0.326 1.293
H 1.519 1.895 2.675
H 1.328 -0.026 -0.936
H 2.676 1.777 -1.525
H 2.355 2.592 -0.086

Saddle point (Å), 2.62 eV above the start
C -0.026 -2.124 -2.048
O -0.801 -1.112 -1.500
N -0.357 -1.169 0.374
C -0.627 0.064 0.973
C -2.038 0.456 1.273
C 0.413 1.057 0.791
S 0.524 2.459 1.861
C 1.245 0.941 -0.280
N 2.308 1.739 -0.535
H -0.231 -2.187 -3.123
H 1.055 -1.950 -1.926
H -0.241 -3.113 -1.617
H -1.184 -1.755 0.448
H -0.006 -1.060 1.519
H -2.075 1.350 1.890
H -2.532 0.660 0.320
H -2.577 -0.347 1.773
H 1.232 1.897 2.852
H 1.036 0.152 -0.993
H 2.673 1.762 -1.467
H 2.416 2.570 0.023

Product (Å), -1.67 eV from the start
C 1.333 -3.174 -1.287
O 1.481 -1.827 -0.898
N -0.919 -0.811 0.232
C -1.186 0.384 0.629
C -2.484 0.739 1.301
C -0.203 1.455 0.432
S -0.370 3.008 1.262
C 0.833 1.290 -0.435
N 1.813 2.180 -0.660
H 0.557 -3.299 -2.048
H 2.279 -3.507 -1.709
H 1.092 -3.820 -0.438
H -1.714 -1.421 0.399
H 0.651 -1.548 -0.467
H -2.305 1.083 2.319
H -2.979 1.556 0.778
H -3.141 -0.127 1.329
H 0.249 2.694 2.412
H 0.908 0.372 -1.002
H 2.509 1.998 -1.356
H 1.804 3.065 -0.185

Changing bonds at start, saddle and product (Å; atoms numbered as listed): O2-N3 1.44, 1.93, 2.84; C4-H14 1.10, 1.40, 2.88; O2-H14 3.24, 3.12, 0.98


C/N=C(\C)N(C)N → C=N/C(C)=N/C.N (loss of ammonia)

Start (Å)
C -0.738 1.952 1.422
N -0.751 1.170 0.199
C 0.100 0.228 0.061
C 1.132 -0.186 1.077
N 0.137 -0.469 -1.145
C 0.376 -1.903 -1.111
N -0.904 -0.164 -2.061
H -1.545 2.679 1.377
H -0.890 1.337 2.313
H 0.197 2.503 1.546
H 1.306 0.616 1.788
H 0.798 -1.062 1.635
H 2.074 -0.431 0.593
H 0.592 -2.233 -2.121
H 1.228 -2.132 -0.478
H -0.499 -2.451 -0.749
H -0.597 0.648 -2.584
H -1.688 0.175 -1.506

Saddle point (Å), 2.84 eV above the start
C -1.176 1.570 1.469
N -0.846 0.970 0.189
C 0.185 0.215 0.127
C 1.103 -0.126 1.261
N 0.549 -0.349 -1.095
C 0.666 -1.837 -1.209
N -0.479 -0.068 -2.090
H -2.146 2.053 1.391
H -1.223 0.836 2.277
H -0.444 2.332 1.749
H 1.375 0.779 1.801
H 0.603 -0.796 1.960
H 1.996 -0.619 0.891
H -0.478 -1.175 -2.320
H 1.689 -2.107 -1.466
H 0.371 -2.314 -0.273
H -0.131 0.564 -2.805
H -1.289 0.346 -1.598

Product (Å), -0.38 eV from the start
C -1.125 1.034 1.395
N -0.378 0.435 0.298
C 0.767 -0.048 0.575
C 1.417 -0.067 1.929
N 1.568 -0.568 -0.462
C 1.042 -1.446 -1.215
N -1.221 0.047 -2.810
H -2.092 1.365 1.027
H -1.292 0.326 2.211
H -0.602 1.901 1.806
H 1.510 0.943 2.329
H 0.808 -0.640 2.628
H 2.404 -0.514 1.866
H -2.223 0.046 -2.946
H 1.612 -1.822 -2.055
H 0.033 -1.825 -1.061
H -0.852 0.775 -3.408
H -1.048 0.334 -1.849

Bond lengths, start to saddle to product (Å; atoms in order): N5-N7 1.42, 1.46, 3.70; C6-H14 1.08, 1.73, 3.99; N7-H14 2.55, 1.13, 1.01